Hydrogen transfer between molecules, calculated reaction energy (gas phase, electronic energies; relative to separate molecules; products in contact)

reaction energy in kJ/mol
CS(=O)(=O)CC#N.[CH2-][S+](C)C>>C=S(=O)([O-])CC#N.C[S+](C)C  -6 ± 3
CC(S)C=S.S=C=C1OCP1>>CC([S-])C=S.S=CC1=[O+]CP1  45 ± 9
C=NN=C1CC1.NC(O)C#CS>>C=N[NH+]=C1CC1.NC(O)C#C[S-]  -10 ± 4
C/N=C(\S)NS.CC/C=C(\N)S>>C/[NH+]=C(\S)NS.CC/C=C(\N)[S-]  -4 ± 4
C=C/N=C\CF.CC1NP1CN>>C=C[N-]CCF.CC1=[P+](CN)N1  222 ± 9
S=C1N=C=CO1.SC1CCNO1>>S=C1N=CC=[O+]1.[S-]C1CCNO1  -142 ± 9
BrC1N=NCN1.C/C=C(\C)N=S>>BrC1N=[NH+]CN1.C=C/C(C)=N\[S-]  38 ± 9